Isomers by computed energy, kcal/mol (electronic energies, gas phase; best shapes found; machine-learned potential, ±0.5 kcal/mol)

CC(=S)C(N)=O  0
C=C(S)C(N)=O  4
C=C(S)C(=N)O  16
NC1=C(S)CO1  41
NC1(O)CC1=S  50